Isomers by computed energy, kcal/mol (gas phase, electronic energies; best shapes found; from a machine-learned potential)

| isomer | energy |
|---|---|
| CC(C)(C)c1cc(-c2cccs2)n[nH]1 | 0.0 |
| CC(C)(C)c1cc(-c2cccs2)[nH]n1 | 1.1 ± 1.0 |
| CC(C)(C)C1C=C(c2cccs2)N=N1 | 26.5 ± 1.0 |

| isomer | energy |
|---|---|
| CC(=O)C1=NCC=C1CN | 0.0 |
| C=C1CC(N)N=C1C(C)=O | 0.3 ± 0.7 |
| CC(=O)C1=C(CN)CC=N1 | 1.6 ± 0.7 |
| CC(=O)C1=NC=CC1CN | 3.2 ± 0.7 |
| C/C(O)=C1\N=CC\C1=C/N | 6.0 ± 0.7 |
| CC(=O)C1=NCCC12CN2 | 14.7 ± 0.7 |
| CC(=O)[C@@H]1N=CC[C@]12CN2 | 20.1 ± 0.7 |
| CC(=O)C1=C(CN)C[C]N1 | 36.6 ± 0.7 |

| isomer | energy |
|---|---|
| CC1CCCN=C[Si]1=O | 0.0 |
| C[C@@H]1[C@H]2CCN=C[Si@@]12O | 3.0 ± 0.6 |
| C=[N+]1CC[C@@H]2[C@@H](C)[Si@@]21[O-] | 10.6 ± 0.7 |

| isomer | energy |
|---|---|
| CC([O-])=C=[N+]=O | 0.0 |
| [C-]#[N+]OC(C)=O | 8.3 ± 0.4 |
| C=C(O)C#[N+][O-] | 10.7 ± 0.4 |
| CON=C=C=O | 27.5 ± 0.4 |
| C/C(C#N)=[O+]/[O-] | 46.3 ± 0.4 |

| isomer | energy |
|---|---|
| COC1=NC2(C=N1)C/C2=C\C=P | 0.0 |
| COC1=N[C@@]2(C=N1)C=C2[C@H]1CP1 | 6.5 ± 0.9 |
| COC1=NC2(C=N1)C=C2CC=P | 13.4 ± 0.9 |
| C=[PH]=CC1=CC12C=NC(OC)=N2 | 38.1 ± 0.9 |

| isomer | energy |
|---|---|
| C=C(C)c1cc(CO)n[nH]1 | 0.0 |
| CC(C)=C1C=C(CO)N=N1 | 18.6 ± 0.7 |
| CC1COCc2cc1[nH]n2 | 74.8 ± 0.7 |

| isomer | energy |
|---|---|
| CS(=O)c1ccn[nH]1 | 0.0 |
| CS(=O)c1cc[nH]n1 | 0.1 ± 0.6 |
| CS(=O)C1=CCN=N1 | 27.1 ± 0.6 |
| C[S+](O)[c-]1ccnn1 | 27.4 ± 0.6 |
| [CH2-][S+](O)c1cc[nH]n1 | 28.8 ± 0.6 |

| isomer | energy |
|---|---|
| C=C1CCC(C)N1 | 0.0 |
| C=C1CCC(N)C1 | 2.8 ± 0.5 |
| C=CCCC(C)=N | 10.9 ± 0.5 |
| C[C@@]12CC[C@@H](C1)N2 | 14.8 ± 0.5 |

| isomer | energy |
|---|---|
| O=C(F)CCC(Cl)CCl | 0.0 |
| CCC(Cl)(CCl)C(=O)F | 3.9 ± 0.6 |
| OC1(F)CCC(Cl)(Cl)C1 | 4.2 ± 0.6 |
| OC1(F)CCCC1(Cl)Cl | 4.7 ± 0.6 |
| O[C@@]1(F)CC[C@@]1(Cl)CCl | 21.6 ± 0.6 |

| isomer | energy |
|---|---|
| C[C@@H](N)[C@@H]1COC=C(Br)C1 | 0.0 |
| C=C(C[C@@H](Br)C=O)[C@@H](C)N | 3.9 ± 0.7 |
| C=C(C/C(Br)=C\O)C(C)N | 6.6 ± 0.7 |